[R]CS with imidazole (addition): computed barriers against R (electronic energies, gas phase; relative to separate molecules; lowest routes found; from a machine-learned potential, ±0.6 kcal/mol)

R = cyano: N#CCS.c1c[nH]cn1 → N#CCSC1C=NCN1

| R | barrier (kcal/mol) | reaction energy (kcal/mol) |
|---|---|---|
| cyano | 33 | +4 |
| acetoxy | 35 | +6 |
| formyl | 41 | +7 |
| H | 43 | +5 |
| aminomethyl | 45 | +7 |
| methoxy | 45 | +4 |